Computed reactions and their energies (gas phase, no zero-point energy; reactants and products apart; closed-shell steps only; from a machine-learned potential)

reactant: CCC(S)C(=O)NC
product: CC/C(S)=C(\O)NC
reaction energy: +96 ± 2 kJ/mol

reactant: CCC(S)C(=O)NC
product: CC.CNC(=O)C=S
reaction energy: +99 ± 2 kJ/mol

reactant: CCC(S)C(=O)NC
product: CCC(=S)C(=O)NC.[H][H]
reaction energy: +131 ± 2 kJ/mol

reactant: CCC(S)C(=O)NC
product: CCC=S.CNC=O
reaction energy: +115 ± 2 kJ/mol

reactant: CCC(S)C(=O)NC
product: CCCS.CN=C=O
reaction energy: +82 ± 2 kJ/mol

reactant: CCC(S)C(=O)NC
product: CNC(=O)C(C)CS
reaction energy: -4 ± 2 kJ/mol

reactant: C/C(=N\OO)ON1COO1
product: C/C(=N\OO)ON=O.C=O
reaction energy: -263 ± 3 kJ/mol

reactant: C/C(=N\OO)ON1COO1
product: C=C(N=O)ON1COO1.O
reaction energy: -112 ± 3 kJ/mol

reactant: CNOCN(C(O)=S)N(C)C
product: CNOCN(C(=O)S)N(C)C
reaction energy: -23 ± 3 kJ/mol

reactant: CNOCN(C(O)=S)N(C)C
product: CNOCNN(C)C.O=C=S
reaction energy: +2 ± 3 kJ/mol

reactant: CNOCN(C(O)=S)N(C)C
product: C=NC.CNOC/N=C(/O)S
reaction energy: +31 ± 3 kJ/mol

reactant: CNOCN(C(O)=S)N(C)C
product: CNO[CH-]N(C(O)=S)[NH+](C)C
reaction energy: +232 ± 3 kJ/mol

reactant: CNOCN(C(O)=S)N(C)C
product: C=N.CN(C)N(CO)C(O)=S
reaction energy: -94 ± 3 kJ/mol

reactant: O=C1COc2cccn21
product: C=C([O-])[N+]1=CC=CC1=O
reaction energy: +149 ± 9 kJ/mol

reactant: O=C1COc2cccn21
product: O=C1COC12C=CC=N2
reaction energy: +160 ± 3 kJ/mol

reactant: O=C1COc2cccn21
product: Oc1coc2cccn12
reaction energy: +94 ± 3 kJ/mol

reactant: O=C1COc2cccn21
product: [O-]c1coc2[n+]1C=CC2
reaction energy: +132 ± 3 kJ/mol

reactant: O=C1COc2cccn21
product: [O-]C1=COC2C=CC=[N+]12
reaction energy: +223 ± 9 kJ/mol

reactant: CCNC(=O)C(C)(S)Cl
product: CC[NH2+]C(=O)C(C)([S-])Cl
reaction energy: +111 ± 3 kJ/mol

reactant: CCNC(=O)C(C)(S)Cl
product: CCN/C([O-])=C(/C)[SH+]Cl
reaction energy: +117 ± 3 kJ/mol

reactant: CCNC(=O)C(C)(S)Cl
product: CC/N=C(/O)C(C)(S)Cl
reaction energy: +91 ± 3 kJ/mol

reactant: CCNC(=O)C(C)(S)Cl
product: C=C.CC(S)(Cl)C(=N)O
reaction energy: +154 ± 3 kJ/mol

reactant: CCNC(=O)C(C)(S)Cl
product: C=C.CC(S)(Cl)C(N)=O
reaction energy: +96 ± 3 kJ/mol

reactant: CC#CC(=O)F.Cl[C@H]1[C@H]2CP12
product: C=CC(Cl)P1OC(F)=C=C1C
reaction energy: +5 ± 3 kJ/mol

reactant: C=C=C(OC)OOC
product: C=CC(=O)OC.C=O
reaction energy: -382 ± 1 kJ/mol

reactant: C=C=C(OC)OOC
product: C=C(C)C(=O)OOC
reaction energy: -224 ± 1 kJ/mol

reactant: CC1(NC=S)CC=CO1
product: CC1(/N=C/S)CC=CO1
reaction energy: +31 ± 3 kJ/mol

reactant: CC1(NC=S)CC=CO1
product: Cc1ccco1.N=CS
reaction energy: +63 ± 3 kJ/mol

reactant: CC1(NC=S)CC=CO1
product: C/C(CCC=O)=N\C=S
reaction energy: +29 ± 3 kJ/mol

reactant: CC1(NC=S)CC=CO1
product: C[C@]12C=C[C@H](O1)SCN2
reaction energy: +8 ± 3 kJ/mol

reactant: CC1(NC=S)CC=CO1
product: C=C1CC=CO1.N=CS
reaction energy: +139 ± 3 kJ/mol

reactant: CC1(NC=S)CC=CO1
product: C/C(C/C=C\O)=N/C=S
reaction energy: +54 ± 3 kJ/mol

reactant: CC1(NC=S)CC=CO1
product: C/C(C/C=C\O)=N\C=S
reaction energy: +60 ± 3 kJ/mol